Computed activation energies (gas phase, electronic energies; relative to separate molecules; closed-shell steps only)

C1=CCN=CC1.N[C@@H]1C(=O)[C@H]1O
1. N[C@H]1C(O)=C1O[C@H]1CC=NCC1; barrier 39.7 ± 0.9 kcal/mol


CC1=C=NCC(OF)=N1
1. CC1=NC(=O)C[N+]#C1.[F-]; barrier 4.2 ± 2.1 kcal/mol


O=CC1C=N1.SC1(Cl)CO1
1. O[C@@H](S[C@]1(Cl)CO1)[C@@H]1C=N1; barrier 25.8 ± 0.7 kcal/mol


CC(/C=C\N)(CN)ON
1. C/C(=C/C=N)CN.NO; barrier 37.3 ± 0.6 kcal/mol


C=C(P)[C@@H](CC)C[C@H](Cl)C=S
1. CC[C@H]1C[C@H](Cl)CSCC1=P; barrier 21.8 ± 0.8 kcal/mol
2. CC[C@@H](C[C@H](Cl)C=S)[C@H]1CP1; barrier 56.1 ± 2.1 kcal/mol
3. C=C(P)C(CC)CC=C=S.Cl; barrier 67.9 ± 0.8 kcal/mol
4. CC[C@@H](C[C@H](Cl)C=S)C(C)=P; barrier 68.7 ± 0.8 kcal/mol


CN(CC(F)Br)[SiH2]CCl
1. CN(C[C@@H](F)Br)[Si@H](C)Cl; barrier 55.7 ± 0.6 kcal/mol
2. Br.CN(/C=C\F)[SiH2]CCl; barrier 59.8 ± 0.7 kcal/mol
3. C[NH+](C[C-](F)Br)[SiH2]CCl; barrier 66.2 ± 0.6 kcal/mol
4. CN(CCBr)[SiH](F)CCl; barrier 76.2 ± 0.6 kcal/mol
5. C=[SiH]N(C)CC(F)Br.Cl; barrier 79.3 ± 2.1 kcal/mol